Retro-[2+2] cycloaddition, calculated barrier and reaction energy (gas phase, electronic energies; products apart; closed-shell steps only; from a machine-learned potential)

(barrier, reaction energy; kcal/mol)
NC(OC1(C=O)COC1)SS | C=C(C=O)OC(N)SS.C=O | 49.8 ± 0.8 | 7.7 ± 0.8
CC(=N)P1CCO1 | C=C.CC(=N)P=O | 41.7 ± 0.5 | 17.3 ± 0.5
CCN(C=O)NC1(C)CCO1 | C=C.CCN(C=O)NC(C)=O | 64.3 ± 0.8 | -3.2 ± 0.8
CNC1(CC=O)NCO1 | C=O.CNC(=N)CC=O | 25.5 ± 0.6 | -1.0 ± 0.7
C[C@H](O)[C@H]1O[C@](C)(Br)[C@@H]1Cl | C/C(Br)=C/Cl.CC(O)C=O | 71.0 ± 2.1 | 13.7 ± 0.7
CC(=N)P1CCO1 | C=O.C=PC(C)=N | 67.5 ± 0.5 | 34.6 ± 0.5
CC1=CCC1(C)CCl | C#CC.C=C(C)CCl | 85.5 ± 2.1 | 32.1 ± 0.6
CCN(C=O)NC1(C)CCO1 | C=C(C)NN(C=O)CC.C=O | 39.3 ± 0.8 | 15.8 ± 0.8
C#CC(=C)[C@]1(C#C)OC[C@H]1C | C#CC(=C)/C(C#C)=C/C.C=O | 49.6 ± 2.0 | 4.4 ± 0.5
C[C@]1(S)OC[C@@H]1Cl | C/C(S)=C\Cl.C=O | 55.3 ± 0.5 | 12.5 ± 0.5